Computed reactions, easiest found (gas phase, no zero-point energy; relative to separate molecules; ±4 kJ/mol)

# CNOC=C=O.OC(CF)CF
- CNOCC(=O)OC(CF)CF: activation energy 145 kJ/mol; ΔE = -185 kJ/mol

# OC#CCCS.S=C=C=C1CO1
- O=C=C(CCS)C(=S)/C=C1/CO1: activation energy 34 kJ/mol; ΔE = -305 kJ/mol